Computed reactant, transition state and product (gas phase, no zero-point energy; from a machine-learned potential, ±0.03 eV)

C=CC/C(F)=C(/C)C#CN → CC1=C=C(N)C[C@H]2C[C@@]12F

20
reactant, positions in Å
C -2.4 -0.2 2.0
C -1.4 0.6 2.0
C 0.0 0.2 1.6
C 0.6 1.1 0.5
F 0.7 2.4 0.9
C 0.9 0.7 -0.7
C 1.4 1.7 -1.7
C 0.7 -0.6 -1.1
C 0.6 -1.8 -1.5
N 0.4 -3.1 -1.9
H -3.4 0.1 2.2
H -2.3 -1.3 1.7
H -1.6 1.6 2.3
H 0.7 0.4 2.5
H 0.1 -0.8 1.3
H 0.7 1.8 -2.6
H 1.6 2.7 -1.3
H 2.4 1.3 -2.1
H -0.4 -3.2 -2.5
H 1.2 -3.4 -2.4

20
transition state, 1.39 eV above the reactant
C -1.6 -0.8 0.7
C -0.9 0.2 1.4
C 0.5 0.1 1.8
C 1.0 1.0 0.7
F 1.3 2.2 1.1
C 0.9 0.8 -0.7
C 1.3 1.9 -1.6
C 0.4 -0.4 -1.1
C -0.5 -1.3 -0.8
N -0.8 -2.6 -1.0
H -2.6 -0.6 0.3
H -1.4 -1.8 1.0
H -1.4 1.2 1.5
H 0.8 0.5 2.7
H 0.8 -1.0 1.7
H 0.6 1.9 -2.4
H 1.3 2.9 -1.1
H 2.3 1.7 -2.0
H -1.7 -2.8 -1.1
H -0.3 -3.0 -1.8

20
product, 0.10 eV relative to the reactant
C -1.5 -0.5 0.4
C -0.6 0.3 1.3
C 0.8 -0.2 1.6
C 0.7 0.9 0.6
F 1.1 2.1 1.1
C 0.7 0.7 -0.9
C 1.1 1.9 -1.7
C 0.2 -0.4 -1.3
C -0.6 -1.2 -0.6
N -0.6 -2.6 -0.6
H -2.2 0.1 -0.1
H -2.0 -1.3 1.0
H -1.0 1.0 2.0
H 1.2 0.1 2.6
H 1.1 -1.2 1.2
H 1.0 1.7 -2.7
H 0.6 2.8 -1.4
H 2.2 2.1 -1.5
H -1.5 -3.1 -0.3
H -0.1 -3.0 -1.4

Bond lengths, start to saddle to product (Å; atoms in order): C1–C9 4.86, 1.92, 1.52; C2–C4 2.48, 2.21, 1.52